Isomers by computed energy, kcal/mol (gas phase, electronic energies; best shapes found; from a machine-learned potential)

C/C(F)=C1/SC1=C=C=O < C/C(F)=C1\SC1=C=C=O < CC1(F)C(=S)C1=C=C=O
0.0, 1.7 ± 2.1, 23.0 ± 2.1

O=CCC(C=O)Cc1cccs1 < O[C@H]1OC=C[C@@H]1Cc1cccs1 < O=CC[C@H]1C[C@]2(C=CCS2)C1=O
0.0, 1.6 ± 0.8, 17.7 ± 0.8